Dissociation: 5 computed examples (gas phase, no zero-point energy; products in contact; machine-learned potential)

(barrier, reaction energy; kcal/mol)
CSC1([N+](=O)[O-])C=C([O-])NC1=O | CSC1=CC(=O)NC1=O.O=N[O-] | 3.5 ± 0.8 | -10.7 ± 0.8
CC(N)(O)SC(=O)ON | CC(=[NH2+])O.NOC([O-])=S | 14.8 ± 0.7 | 3.6 ± 0.6
C#CC(N=O)(SN)/C(C)=C\O | C#C/C(N=O)=C(\C)C=[OH+].N[S-] | 37.7 ± 2.2 | 27.4 ± 2.1
C[C@H](O)[C@@H](Br)N[SiH](C)C | CC(O)/C=[NH+]/[SiH](C)C.[Br-] | 15.4 ± 0.6 | 8.4 ± 0.7
C=C(OC)N(C)SNC | C=C([N-]C)OC.C[NH+]=S | 41.7 ± 2.1 | 34.0 ± 2.1